Calculated reactions and barriers (gas phase, no zero-point energy; reactants and products apart; closed-shell steps only; from a machine-learned potential)

reactant: C(=[O:2])[O:3][OH:4].COOCCO[CH3:1]
product: C([OH:2])=[O:3].COOCCO[CH2:1][OH:4]
bonds: broken C1–H5, O3–O4, O4–H6; formed C1–O4, H5–O4, O2–H6
barrier: 31 ± 1 kcal/mol
reaction energy: -65 ± 1 kcal/mol

---

reactant: C[CH:1]([Cl:2])[CH2:3]CC[SiH3]
product: C/[CH:1]=[CH:3]/CC[SiH3].[ClH:2]
bonds: broken C1–Cl2, C3–H4; formed Cl2–H4
barrier: 56 ± 1 kcal/mol
reaction energy: 20 ± 1 kcal/mol

reactant: [SiH3]CCC[CH:2]([CH3:1])[Cl:3]
product: [ClH:3].[SiH3]CCC[CH:2]=[CH2:1]
bonds: broken C1–H4, C2–Cl3; formed Cl3–H4
barrier: 57 ± 1 kcal/mol
reaction energy: 22 ± 1 kcal/mol

reactant: C[CH:1](CCC[SiH3:3])[Cl:2]
product: C[CH2:1]CCC[SiH2:3][Cl:2]
bonds: broken C1–Cl2, Si3–H4; formed C1–H4, Cl2–Si3
barrier: 67 ± 1 kcal/mol
reaction energy: -35 ± 1 kcal/mol

reactant: C[CH:1]([Cl:2])[CH2:3][CH2:4]C[SiH3]
product: C[CH:1]([CH2:3][Cl:2])[CH2:4]C[SiH3]
bonds: broken C1–Cl2, C3–C4; formed C1–C4, Cl2–C3
barrier: 75 ± 1 kcal/mol
reaction energy: 2 ± 1 kcal/mol

reactant: [SiH3]CCC[CH:2]([CH3:1])[Cl:3]
product: [SiH3]CCC[CH2:2][CH2:1][Cl:3]
bonds: broken C1–H4, C2–Cl3; formed C1–Cl3, C2–H4
barrier: 75 ± 1 kcal/mol
reaction energy: 3 ± 1 kcal/mol

reactant: C[CH:1](CCC[SiH3:3])[Cl:2]
product: C[CH:1]1CCC[SiH2:3]1.[ClH:2]
bonds: broken C1–Cl2, Si3–H4; formed C1–Si3, Cl2–H4
barrier: 85 ± 2 kcal/mol
reaction energy: 0 ± 1 kcal/mol